Easiest reactions found, calculated (gas phase, no zero-point energy; products apart; closed-shell steps only; from a machine-learned potential)

reaction, reaction energy, barrier (kJ/mol)
CNC1=CCN=CC1 >> C/N=C1\CC=NCC1  0 ± 2  275 ± 2
CNC1=CCN=CC1 >> CN[C@@H]1C=CN2C[C@@H]12  +108 ± 2  288 ± 2
CNC1=CCN=CC1 >> C/N=C1\CCN2CC12  +75 ± 2  407 ± 3
CC(C)=C(C)/C=N/N >> CC(C)=C(C)C#N.N  -89 ± 2  251 ± 2
CC(C)=C(C)/C=N/N >> C/C(=C\N=N)C(C)C  +19 ± 2  416 ± 2
CC(C)(ON)OC1NO1 >> CC(C)(ON)OC(N)=O  -328 ± 3  181 ± 9
CC(C)(ON)OC1NO1 >> CC(C)(ON)ONC=O  -112 ± 3  203 ± 9